Lowest calculated barriers found (gas phase, no zero-point energy; reactants and products apart; closed-shell steps only)

C=C[C@@H]1C(=O)NC(=O)[C@H]1SC
- C=C[C@@H]1C(O)=NC(=O)[C@H]1SC: activation energy 228 ± 3 kJ/mol, ΔE 67 ± 3 kJ/mol
- C=CC1C=C(O)NC1=O.C=S: activation energy 233 ± 3 kJ/mol, ΔE 208 ± 3 kJ/mol
- CS/C=C1\NC(=O)C=CCO1: activation energy 275 ± 3 kJ/mol, ΔE 131 ± 3 kJ/mol
- C=CC1=C(O)NC(=O)C1SC: activation energy 328 ± 3 kJ/mol, ΔE 71 ± 3 kJ/mol
- CS[C@@H]1C(=O)N[C@H]2OCC=C12: activation energy 343 ± 9 kJ/mol, ΔE 88 ± 3 kJ/mol
- C=CC(=C=O)C(SC)C(N)=O: activation energy 348 ± 3 kJ/mol, ΔE 106 ± 3 kJ/mol

C=C(C)OC(=C)CN(C)N
- C#CCN(C)N.CC(C)=O: activation energy 247 ± 3 kJ/mol, ΔE 72 ± 3 kJ/mol
- C=C(C)OC(=C)/C=N/C.N: activation energy 296 ± 3 kJ/mol, ΔE -57 ± 3 kJ/mol
- C=C(C)O.C=C=CN(C)N: activation energy 360 ± 3 kJ/mol, ΔE 107 ± 3 kJ/mol

CC(CF)C(=N)C=C=O
- C[C@@H](CF)C1=N[C@H]1C=O: activation energy 288 ± 9 kJ/mol, ΔE 99 ± 3 kJ/mol
- C=CCF.N=C=CC=O: activation energy 313 ± 3 kJ/mol, ΔE 146 ± 3 kJ/mol
- C/C(CF)=C1\CC(=O)N1: activation energy 347 ± 3 kJ/mol, ΔE -28 ± 3 kJ/mol
- CCCF.N#CC=C=O: activation energy 437 ± 3 kJ/mol, ΔE 48 ± 3 kJ/mol

C=C(C)[C@@H]1C(=O)NC(=O)[C@@H]1C#N
- C/C1=C\C(=O)NC(=O)C=C=NC1: activation energy 221 ± 4 kJ/mol, ΔE 180 ± 4 kJ/mol
- C=C(C)[C@@H]1C(O)=NC(=O)[C@@H]1C#N: activation energy 225 ± 4 kJ/mol, ΔE 61 ± 4 kJ/mol
- C=C1CC(=N)[C@H]2C(=O)NC(=O)[C@@H]12: activation energy 308 ± 4 kJ/mol, ΔE -18 ± 4 kJ/mol
- C=C(C)CC(C#N)C(=O)N=C=O: activation energy 456 ± 4 kJ/mol, ΔE 72 ± 4 kJ/mol

CC1(O)C=NO1.OC1CC(=S)C1
- CC(=O)/C=N\O.OC1C=C(S)C1: activation energy 107 ± 4 kJ/mol, ΔE -49 ± 4 kJ/mol

N#C[C@@H]1C(=O)NC(=O)[C@H]1Cl
- N#C[C@@H]1C(=O)N=C(O)[C@H]1Cl: activation energy 230 ± 3 kJ/mol, ΔE 61 ± 3 kJ/mol
- N#C[C@@H]1C(O)=NC(=O)[C@H]1Cl: activation energy 232 ± 3 kJ/mol, ΔE 65 ± 3 kJ/mol
- Cl.N#CC1=CC(=O)NC1=O: activation energy 259 ± 3 kJ/mol, ΔE 50 ± 3 kJ/mol
- N#CC1C(=O)NC(O)=C1Cl: activation energy 331 ± 3 kJ/mol, ΔE 82 ± 3 kJ/mol
- N#CC(=C=O)C(Cl)C(N)=O: activation energy 341 ± 3 kJ/mol, ΔE 94 ± 3 kJ/mol
- N#CC(C(N)=O)C(Cl)=C=O: activation energy 363 ± 3 kJ/mol, ΔE 137 ± 3 kJ/mol
- N=C=CC(Cl)C(=O)N=C=O: activation energy 368 ± 3 kJ/mol, ΔE 155 ± 3 kJ/mol
- N#C[C@@H]1C(=O)OC(=N)[C@H]1Cl: activation energy 374 ± 3 kJ/mol, ΔE 78 ± 3 kJ/mol

OC1C=C(ON=C=S)CC1
- N#CS[C@@H]1C(=O)CC[C@H]1O: activation energy 51 ± 3 kJ/mol, ΔE -229 ± 3 kJ/mol
- O.S=C=NOC1=CCC=C1: activation energy 261 ± 3 kJ/mol, ΔE 45 ± 3 kJ/mol
- O.S=C=NOC1=CC=CC1: activation energy 274 ± 3 kJ/mol, ΔE 48 ± 3 kJ/mol
- CC/C(=C\C=O)ON=C=S: activation energy 373 ± 3 kJ/mol, ΔE 12 ± 3 kJ/mol

CCC1=C(O)CNCO1
- C=C(O)C(=O)CC.C=N: activation energy 159 ± 3 kJ/mol, ΔE 52 ± 3 kJ/mol
- C=NCC(O)C(=O)CC: activation energy 232 ± 3 kJ/mol, ΔE -11 ± 3 kJ/mol
- CCC1OCNCC1=O: activation energy 284 ± 3 kJ/mol, ΔE -30 ± 3 kJ/mol
- C=C(O)C(CC)OC=N: activation energy 328 ± 3 kJ/mol, ΔE 4 ± 3 kJ/mol
- CCC1=C=CNCO1.O: activation energy 404 ± 3 kJ/mol, ΔE 217 ± 3 kJ/mol

C=C=CO.ClC1CCS1
- O/C=C1/CCC(Cl)SC1: activation energy 243 ± 9 kJ/mol, ΔE -249 ± 3 kJ/mol

C#CC(F)(F)OC
- C=C=C(F)F.C=O: activation energy 237 ± 2 kJ/mol, ΔE 113 ± 2 kJ/mol
- COC(F)=C=CF: activation energy 259 ± 2 kJ/mol, ΔE 46 ± 2 kJ/mol
- COC=C=C(F)F: activation energy 287 ± 2 kJ/mol, ΔE 43 ± 2 kJ/mol
- C#CC(=O)F.CF: activation energy 314 ± 2 kJ/mol, ΔE 25 ± 2 kJ/mol
- C=O.FC1(F)C=C1: activation energy 368 ± 2 kJ/mol, ΔE 132 ± 2 kJ/mol
- C/C=C1\OC1(F)F: activation energy 377 ± 2 kJ/mol, ΔE -12 ± 2 kJ/mol

COC(O)N=N
- COC=O.N=N: activation energy 175 ± 2 kJ/mol, ΔE 9 ± 2 kJ/mol
- CO.N=NC=O: activation energy 192 ± 2 kJ/mol, ΔE 66 ± 2 kJ/mol
- CO[C]O.N#N.[H][H]: activation energy 200 ± 2 kJ/mol, ΔE 16 ± 2 kJ/mol
- C=O.N/N=C/O: activation energy 204 ± 2 kJ/mol, ΔE 34 ± 2 kJ/mol
- C=O.N/N=C\O: activation energy 218 ± 2 kJ/mol, ΔE 20 ± 2 kJ/mol
- COC(=O)N=N.[H][H]: activation energy 362 ± 2 kJ/mol, ΔE 61 ± 2 kJ/mol

CC1CCSN=C1O
- CC1CCSNC1=O: activation energy 150 ± 2 kJ/mol, ΔE -26 ± 2 kJ/mol
- CC1=C(O)N=[SH]CC1: activation energy 201 ± 2 kJ/mol, ΔE 174 ± 2 kJ/mol
- C/C=C(\O)N=S.C=C: activation energy 279 ± 9 kJ/mol, ΔE 250 ± 9 kJ/mol
- CC(CC=S)C(=N)O: activation energy 341 ± 2 kJ/mol, ΔE 41 ± 2 kJ/mol
- CCCCSN=C=O: activation energy 379 ± 2 kJ/mol, ΔE 28 ± 2 kJ/mol